Calculated reactions, lowest barriers found (electronic energies, gas phase; products apart; closed-shell steps only; machine-learned potential)

reaction, barrier, reaction energy (kcal/mol)
C/C=C/C(F)COC>>C/C=C/C=C/OC.F  59.4 ± 0.6  4.8 ± 0.6
C/C=C/C(F)COC>>C=C/C=C/COC.F  72.0 ± 0.6  11.2 ± 0.6
C/C=C/C(F)COC>>CC[C@H]1[C@@H](F)[C@@H]1OC  72.7 ± 0.6  10.5 ± 0.6
C/C=C/C(F)COC>>CC=C=CCOC.F  74.2 ± 0.6  24.4 ± 0.6
C/C=C/C(F)COC>>C=C(F)/C=C/C.CO  74.8 ± 0.6  10.2 ± 0.6
C/C=C/C(F)COC>>C.C/C=C/C(F)C=O  89.5 ± 2.1  0.8 ± 0.6
C/C=C/C(F)COC>>CC[C@H]1COC[C@@H]1F  96.4 ± 0.6  -18.6 ± 0.6
C[C@]1(CN)OCN2C(=O)[C@@]21O>>CC1(CN)OCN=C(O)C1=O  9.3 ± 0.8  -29.1 ± 0.8
C[C@]1(CN)OCN2C(=O)[C@@]21O>>CC1(CN)OCN=C1O.[C-]#[O+]  26.1 ± 0.8  -27.1 ± 0.8
C[C@]1(CN)OCN2C(=O)[C@@]21O>>CC1(CN)OCNC(=O)C1=O  51.0 ± 0.8  -34.1 ± 0.8
C=NC1=C(C#N)CO1>>C=NC(=O)C(=C)C#N  27.0 ± 0.6  -24.5 ± 0.6
C=NC1=C(C#N)CO1>>C1=NCN=C2OCC=12  48.0 ± 0.6  47.5 ± 0.6
C=NC1=C(C#N)CO1>>N#CC12CN=C1OC2  53.4 ± 0.6  35.7 ± 0.6
C=NC1=C(C#N)CO1>>C=NC#CC#N.C=O  66.6 ± 2.1  30.3 ± 0.6
C=NC1=C(C#N)CO1>>C/N=C1\OC=C1C#N  82.4 ± 0.6  -0.4 ± 0.6
COC[C@H]1OCC[C@@H]1F>>COCC1C=CCO1.F  61.6 ± 0.6  14.4 ± 0.7
COC[C@H]1OCC[C@@H]1F>>COCC1=CCCO1.F  65.3 ± 0.6  11.5 ± 0.6
COC[C@H]1OCC[C@@H]1F>>CO/C=C/C(F)CCO  72.0 ± 0.7  8.4 ± 0.6
COC[C@H]1OCC[C@@H]1F>>C=C[C@H](F)[C@H](O)COC  81.4 ± 0.6  8.8 ± 0.7
COC[C@H]1OCC[C@@H]1F>>C=O.C[C@H]1OCC[C@@H]1F  90.0 ± 2.1  8.0 ± 0.6
COC[C@H]1OCC[C@@H]1F>>COC/C=C(\F)CCO  94.9 ± 0.6  9.9 ± 0.6
COC[C@H]1OCC[C@@H]1F>>CO[C@H]1C[C@@H](F)CCO1  96.6 ± 0.6  -10.6 ± 0.6
CN1C(=C=S)[C@H]2C[Si@H]21>>C=N[Si@@H]1C[C@@H]1C#CS  49.6 ± 0.6  -6.9 ± 0.6
C[C@H]1[C@@H]([SiH3])CCC[C@@H]1Cl>>CC1=CCCCC1[SiH3].Cl  55.6 ± 0.6  16.6 ± 0.6
C[C@H]1[C@@H]([SiH3])CCC[C@@H]1Cl>>C[C@@H]1C=CCC[C@@H]1[SiH3].Cl  56.0 ± 0.6  19.8 ± 0.6
C[C@H]1[C@@H]([SiH3])CCC[C@@H]1Cl>>C/C=C(\Cl)CCCC[SiH3]  87.4 ± 2.1  17.9 ± 0.6
C[C@H]1[C@@H]([SiH3])CCC[C@@H]1Cl>>C=CC(Cl)CCCC[SiH3]  112.3 ± 0.7  22.2 ± 0.6
C[C@H]1[C@@H]([SiH3])CCC[C@@H]1Cl>>C=CC([SiH3])CCCCCl  115.0 ± 0.6  23.0 ± 0.6